Computed barriers and reaction energies (gas phase, electronic energies; products apart; closed-shell steps only)

C[C:1](C(O)O)([OH:2])[S:3]C(Cl)=[O:4]>>C[C:1](C(O)O)=[O:2].ClC(=[S:3])[OH:4]
broken C1–S3, O2–H5; formed O4–H5
barrier 96 ± 3 kJ/mol, reaction energy +94 ± 3 kJ/mol

CC(O)(S[C:1](=O)[Cl:2])C(O)[OH:3]>>C[C@]1(O)S[C:1](=O)[O:3][C@@H]1O.[ClH:2]
broken C1–Cl2, O3–H4; formed C1–O3, Cl2–H4
barrier 163 ± 3 kJ/mol, reaction energy -6 ± 3 kJ/mol

C[C:1](C(O)O)([OH:2])[S:3]C(=O)Cl>>C[C:1](C(O)O)=[O:2].O=C(Cl)[SH:3]
broken C1–S3, O2–H4; formed S3–H4
barrier 182 ± 3 kJ/mol, reaction energy +60 ± 3 kJ/mol

C[C:1](O)(C(O)O)[S:2][C:3](=O)[Cl:4]>>C[C:1](O)(C(O)O)[C:3](=O)[S:2][Cl:4]
broken C1–S2, C3–Cl4; formed C1–C3, S2–Cl4
barrier 204 ± 3 kJ/mol, reaction energy +27 ± 3 kJ/mol

CC(O)(S[C:1](Cl)=[O:2])C(O)[OH:3]>>C[C@]1(O)S[C@@:1](Cl)([OH:2])[O:3][C@@H]1O
broken O3–H4; formed C1–O3, O2–H4
barrier 206 ± 3 kJ/mol, reaction energy +33 ± 3 kJ/mol

O=C(F)[CH:2](C=[NH:1])[N:3]=C=[S:4]>>O=C(F)/[CH:2]=C/[NH:1][S:4]C#[N:3]
broken C2–N3; formed N1–S4
barrier 155 ± 3 kJ/mol, reaction energy +27 ± 3 kJ/mol

O=C(F)[CH:2](C=[NH:1])[N:3]=C=[S:4]>>O=C(F)/[CH:2]=C\[NH:1][S:4]C#[N:3]
broken C2–N3; formed N1–S4
barrier 169 ± 3 kJ/mol, reaction energy +12 ± 3 kJ/mol

N=C[CH:1](N=[C:2]=S)[C:3](F)=[O:4]>>N=C[C:1]1=N[C:2](=S)[O:4][CH:3]1F
broken C1–H5; formed C2–O4, C3–H5
barrier 291 ± 3 kJ/mol, reaction energy +50 ± 3 kJ/mol

F[C:2](C(C=[NH:1])N=C=S)=[O:3]>>F[C@@:2]1([OH:3])[C@H](N=C=S)C=[N:1]1
broken N1–H4; formed N1–C2, O3–H4
barrier 343 ± 3 kJ/mol, reaction energy +83 ± 3 kJ/mol

Cc1n[nH][n:1](C#CBr)[o:2]s1>>C/C(=N/[NH+]=[N:1]/C#CBr)S[O-:2]
broken N1–O2
barrier 6 ± 3 kJ/mol, reaction energy -141 ± 3 kJ/mol

C1NNC(=[CH2:1])[CH:2]1[CH2:3][CH3:4]>>C1NNC([CH3:1])=[CH:2]1.[CH2:3]=[CH2:4]
broken C2–C3, C4–H5; formed C1–H5
barrier 251 ± 2 kJ/mol, reaction energy +110 ± 2 kJ/mol

CCC1CN[NH:2]C1=[CH2:1]>>CCC1CN[N:2]=C1[CH3:1]
broken N2–H3; formed C1–H3
barrier 259 ± 2 kJ/mol, reaction energy -60 ± 2 kJ/mol

CC[CH:5]1C(=[CH2:1])[NH:2][NH:3][CH2:4]1>>CC[CH:5]1C(=[NH:2])[CH2:1]1.[NH:3]=[CH2:4]
broken N2–N3, C4–C5; formed C1–C5
barrier 303 ± 9 kJ/mol, reaction energy +134 ± 2 kJ/mol

CC[CH:4]1C(=[CH2:1])N[NH:2][CH2:3]1>>CC/[CH:4]=C(/N[N:2]=[CH2:3])[CH3:1]
broken N2–H5, C3–C4; formed C1–H5
barrier 328 ± 2 kJ/mol, reaction energy +36 ± 2 kJ/mol

CCC1C[NH:3]N[C:2]1=[CH2:1]>>CC[C@H]1C[N:3]2N[C@@:2]12[CH3:1]
broken N3–H4; formed C1–H4, C2–N3
barrier 389 ± 2 kJ/mol, reaction energy +92 ± 2 kJ/mol